Easiest reactions found, calculated (gas phase, electronic energies; closed-shell steps only; machine-learned potential)

Reactions of C=C1NCC(N)C1=O
→ C=C1NC[C@@H]2N[C@]12O: ΔE = 87 ± 2 kJ/mol; barrier 270 ± 2 kJ/mol
→ CC(=C=O)NCC=N: ΔE = 113 ± 2 kJ/mol; barrier 291 ± 2 kJ/mol
→ C[C@@]12NC[C@@H](N1)C2=O: ΔE = 90 ± 2 kJ/mol; barrier 310 ± 2 kJ/mol
→ CC1=C([O-])C(N)C=[NH+]1: ΔE = 80 ± 3 kJ/mol; barrier 332 ± 2 kJ/mol
→ CC1=C([O-])C(=[NH2+])CN1: ΔE = 38 ± 2 kJ/mol; barrier 371 ± 9 kJ/mol
→ C=C(C=O)NCC=N: ΔE = 61 ± 2 kJ/mol; barrier 385 ± 2 kJ/mol
→ C=C1N2C[C@@H](N)[C@]12O: ΔE = 227 ± 2 kJ/mol; barrier 411 ± 2 kJ/mol
→ C=C(NC)C(=O)C=N: ΔE = 65 ± 2 kJ/mol; barrier 443 ± 3 kJ/mol